[R]C1=CC1 with imidazole (addition): calculated barriers against R (electronic energies, gas phase; relative to separate molecules; lowest routes found; ±0.8 kcal/mol)

R = chloro: ClC1=CC1.c1c[nH]cn1 → ClC1=C[C@@H]1[C@@H]1CNC=N1

| R | barrier (kcal/mol) | reaction energy (kcal/mol) |
|---|---|---|
| 2-thienyl | 34 | -5 |
| methylsulfinyl | 34 | -7 |
| bromo | 37 | -5 |
| oxiranyl | 37 | -6 |
| chloro | 38 | -4 |
| H | 38 | -4 |
| tert-butyl | 40 | -5 |